Loss of ammonia, calculated barrier and reaction energy (gas phase, no zero-point energy; products apart; closed-shell steps only; ±3 kJ/mol)

(barrier, reaction energy; kJ/mol)
N=C(N)[C@]1(CO)CN[C@H]1F>>N.N#C[C@]1(CO)CN[C@H]1F  288  +57
CP1CC(=S)C(N)C1>>CP1C=CC(=S)C1.N  253  +41
C/C=C\N=C(\C)CN>>C=C(C)N=C=CC.N  288  +85
CC1(N)C(O)=C(N)O/C1=C\Br>>CC1=C(O)C(=N)O/C1=C\Br.N  294  -14
NO[C@H](N)[C@H](N)NCF>>N.NOC(N)/C=N\CF  243  +95
N[C@]1(O)O[C@](F)(Br)C1=O>>N.O=C1OC(F)(Br)C1=O  162  +36